Calculated reactions, lowest barriers found (gas phase, electronic energies; closed-shell steps only; ±4 kJ/mol)

Reactions of CSc1cccc(P(C)(C)=O)c1
  C=P(C)(O)c1cccc(SC)c1   barrier 250 kJ/mol; reaction energy 153 kJ/mol

* * *

Reactions of CP(C)(=O)c1cccc(C(F)(F)F)c1
  C=P(C)(O)c1cccc(C(F)(F)F)c1   barrier 243 kJ/mol; reaction energy 151 kJ/mol

* * *

Reactions of CP(C)(=O)c1cccc(CF)c1
  C=P(C)(O)c1cccc(CF)c1   barrier 243 kJ/mol; reaction energy 154 kJ/mol

* * *

Reactions of CP(C)(=O)c1cccc(C(N)=O)c1
  C=P(C)(O)c1cccc(C(N)=O)c1   barrier 246 kJ/mol; reaction energy 152 kJ/mol

* * *

Reactions of CP(C)(=O)c1ccccc1
  C=P(C)(O)c1ccccc1   barrier 241 kJ/mol; reaction energy 151 kJ/mol

* * *

Reactions of CP(C)(=O)c1cccc([N+](=O)[O-])c1
  CP(C)(=O)c1cccc(ON=O)c1   barrier 271 kJ/mol; reaction energy 7 kJ/mol

* * *

Reactions of CP(C)(=O)c1cccc(S)c1
  C[P+](C)(O)c1cccc([S-])c1   barrier 239 kJ/mol; reaction energy 159 kJ/mol

* * *

Reactions of COC(=O)c1cccc(P(C)(C)=O)c1
  C=P(C)(O)c1cccc(C(=O)OC)c1   barrier 245 kJ/mol; reaction energy 153 kJ/mol